Calculated start, saddle point and product (gas phase, electronic energies; ±3 kJ/mol)

C=C(S)C(=C)/C(=N\C)NC → C/N=C(NC)\C(C)=C1/CS1

Reactant (Å):
C 2.112 0.515 0.686
C 1.550 -0.701 0.774
S 2.504 -1.992 1.524
C 0.165 -0.961 0.351
C -0.463 -2.136 0.498
C -0.563 0.174 -0.309
N -1.071 1.191 0.274
C -1.009 1.278 1.719
N -0.681 0.034 -1.669
C -1.178 1.139 -2.462
H 3.141 0.671 0.970
H 1.534 1.364 0.345
H 2.220 -2.952 0.635
H 0.006 -2.975 0.990
H -1.478 -2.254 0.144
H -1.984 1.584 2.093
H -0.295 2.052 2.011
H -0.723 0.348 2.216
H -0.024 -0.590 -2.099
H -2.200 1.367 -2.171
H -1.158 0.850 -3.508
H -0.584 2.044 -2.317

Transition state (Å), 191 kJ/mol above it:
C 2.229 0.686 0.683
C 1.705 -0.575 0.744
S 2.613 -1.967 1.239
C 0.344 -0.848 0.373
C -0.073 -2.188 0.556
C -0.483 0.170 -0.325
N -1.141 1.092 0.267
C -1.155 1.113 1.722
N -0.533 0.029 -1.688
C -1.215 1.039 -2.473
H 3.287 0.849 0.818
H 1.579 1.543 0.561
H 1.111 -2.679 0.485
H -0.125 -2.546 1.583
H -0.900 -2.530 -0.056
H -1.962 1.763 2.049
H -0.221 1.511 2.126
H -1.313 0.123 2.161
H 0.271 -0.405 -2.105
H -2.257 1.089 -2.169
H -1.159 0.756 -3.520
H -0.780 2.030 -2.335

Product (Å), at 20 kJ/mol:
C 2.455 0.360 1.156
C 1.497 -0.675 0.822
S 2.841 -1.381 1.664
C 0.326 -0.954 0.264
C -0.239 -2.343 0.221
C -0.462 0.162 -0.346
N -0.961 1.177 0.248
C -0.851 1.315 1.684
N -0.694 -0.011 -1.696
C -1.314 1.065 -2.441
H 3.095 0.754 0.379
H 2.231 1.030 1.977
H 0.452 -3.049 0.675
H -1.186 -2.381 0.761
H -0.442 -2.655 -0.803
H -1.840 1.528 2.091
H -0.222 2.176 1.916
H -0.443 0.440 2.197
H 0.027 -0.519 -2.177
H -2.317 1.240 -2.061
H -1.373 0.772 -3.486
H -0.761 2.002 -2.351

Bond lengths, start to saddle to product (Å; atoms in order): S3-H13 1.34, 1.83, 3.08; C1-S3 2.67, 2.74, 1.85; C5-H13 2.81, 1.28, 1.09


CC1=C[C@@](C)(P)C[C@@H]1[SiH3] → C[C@H]1[C@@H]([SiH3])C[C@]2(C)P[C@H]12

Reactant (Å):
C -1.085 -2.296 0.640
C -0.542 -0.969 0.228
C -0.498 -0.470 -1.011
C 0.027 0.936 -1.066
C 1.044 1.167 -2.180
P -1.356 2.182 -1.279
C 0.654 1.099 0.339
C -0.020 0.034 1.233
Si 1.179 -0.668 2.495
H -1.884 -2.175 1.376
H -1.483 -2.843 -0.211
H -0.315 -2.910 1.111
H -0.855 -0.983 -1.896
H 0.595 1.030 -3.165
H 1.449 2.178 -2.134
H 1.868 0.458 -2.081
H -2.201 1.662 -0.271
H -2.039 1.507 -2.319
H 0.559 2.108 0.742
H 1.724 0.887 0.247
H -0.868 0.466 1.779
H 2.247 -1.398 1.778
H 1.788 0.436 3.264
H 0.516 -1.593 3.437

Transition state (Å), 263 kJ/mol above it:
C -1.543 -1.901 0.628
C -0.835 -0.638 0.209
C -0.152 -0.502 -1.031
C 0.249 0.926 -1.068
C 1.218 1.385 -2.150
P -1.422 1.836 -1.302
C 0.755 1.175 0.364
C -0.035 0.176 1.251
Si 1.113 -0.862 2.312
H -2.208 -1.709 1.470
H -2.136 -2.305 -0.190
H -0.830 -2.666 0.938
H -0.330 -1.095 -1.918
H 0.863 1.113 -3.143
H 1.338 2.468 -2.125
H 2.198 0.932 -1.994
H -1.660 0.273 -0.059
H -2.115 0.756 -1.900
H 0.624 2.209 0.685
H 1.830 0.960 0.384
H -0.729 0.704 1.910
H 1.970 -1.694 1.441
H 1.972 0.043 3.104
H 0.370 -1.742 3.238

Product (Å), at -7 kJ/mol:
C -0.356 -2.060 0.018
C -1.043 -0.697 0.097
C -0.854 0.015 -1.235
C 0.263 1.007 -1.108
C 1.327 1.110 -2.172
P -1.385 1.779 -1.502
C 0.730 0.969 0.340
C -0.387 0.254 1.126
Si 0.192 -0.515 2.733
H -0.470 -2.622 0.946
H -0.780 -2.659 -0.787
H 0.710 -1.942 -0.178
H -0.911 -0.593 -2.132
H 0.893 1.071 -3.170
H 1.881 2.044 -2.084
H 2.034 0.283 -2.074
H -2.098 -0.843 0.338
H -1.787 2.042 -0.175
H 0.960 1.953 0.749
H 1.658 0.385 0.367
H -1.131 1.002 1.417
H 1.385 -1.360 2.522
H 0.548 0.558 3.685
H -0.875 -1.342 3.333

Changing bonds at start, saddle and product (Å; atoms numbered as listed): P6-H17 1.41, 2.01, 3.28; C2-H17 3.15, 1.26, 1.09; C3-P6 2.80, 2.67, 1.86


C[SiH2]c1ccccc1 → C[SiH2]C1C=C=CC=C1 ([1,5] shift of a group)

Reactant (Å):
Si -0.350 -0.934 -1.682
C 0.996 -2.225 -1.684
C -0.260 0.120 -0.144
C 0.120 -0.423 1.089
C 0.178 0.364 2.235
C -0.147 1.714 2.168
C -0.528 2.273 0.953
C -0.582 1.482 -0.189
H -0.227 -0.040 -2.853
H -1.666 -1.606 -1.762
H 1.981 -1.762 -1.620
H 0.957 -2.821 -2.596
H 0.885 -2.904 -0.838
H 0.378 -1.472 1.162
H 0.475 -0.077 3.177
H -0.102 2.327 3.057
H -0.780 3.323 0.895
H -0.874 1.931 -1.130

Transition state (Å), 381 kJ/mol above it:
Si 0.406 -0.963 -0.801
C 2.196 -1.255 -0.370
C -2.332 0.125 -0.308
C -1.452 -0.725 0.412
C -0.257 -0.279 1.080
C 0.114 1.078 0.974
C -0.704 1.938 0.257
C -1.909 1.474 -0.289
H 0.218 0.153 -1.726
H -0.119 -2.242 -1.309
H 2.672 -0.348 -0.002
H 2.722 -1.586 -1.267
H 2.303 -2.036 0.383
H -1.688 -1.781 0.509
H 0.263 -0.921 1.784
H 1.013 1.433 1.458
H -0.424 2.980 0.167
H -2.568 2.224 -0.713

Product (Å), at 323 kJ/mol:
Si 0.767 -1.336 -0.696
C 2.536 -1.257 -0.115
C -2.577 0.484 0.048
C -1.777 -0.576 -0.085
C -0.382 -0.373 0.466
C 0.002 1.084 0.420
C -0.875 2.091 0.215
C -2.291 1.753 0.368
H 0.638 -0.780 -2.057
H 0.290 -2.736 -0.706
H 2.910 -0.234 -0.118
H 3.176 -1.847 -0.771
H 2.634 -1.655 0.895
H -1.994 -1.407 -0.744
H -0.169 -0.787 1.462
H 1.048 1.324 0.574
H -0.536 3.116 0.150
H -2.946 2.404 0.931

Bond lengths, start to saddle to product (Å; atoms in order): Si1-C3 1.87, 2.99, 3.88; Si1-C5 4.16, 2.11, 1.90